Computed reactions, easiest found (gas phase, no zero-point energy; relative to separate molecules; products apart, ions in contact)

F/C(SS)=C1\CO1
  C=C([O-])/C(F)=[S+]/S   barrier 27.3 ± 2.1 kcal/mol, ΔE 4.1 ± 2.1 kcal/mol
  [O-]C(=C=[S+]S)CF   barrier 49.8 ± 0.5 kcal/mol, ΔE -2.0 ± 0.5 kcal/mol
  FC(=S=S)C1CO1   barrier 56.1 ± 2.1 kcal/mol, ΔE -3.6 ± 0.5 kcal/mol

* * *

C=C=C(ON)SN
  C=C(N)C(=O)SN   barrier 29.6 ± 2.1 kcal/mol, ΔE -80.5 ± 0.5 kcal/mol
  C=C/C(O[NH-])=[S+]/N   barrier 33.7 ± 0.5 kcal/mol, ΔE 4.8 ± 0.5 kcal/mol
  CC1=C(ON)S1=N   barrier 45.9 ± 0.5 kcal/mol, ΔE 27.8 ± 0.5 kcal/mol
  C=C=C=[S+]N.N[O-]   barrier 47.7 ± 2.1 kcal/mol, ΔE 42.7 ± 2.1 kcal/mol
  CC#CSN.N=O   barrier 48.9 ± 0.6 kcal/mol, ΔE 20.9 ± 0.5 kcal/mol
  C=C(N)C(=S)ON   barrier 53.8 ± 0.5 kcal/mol, ΔE -41.7 ± 0.5 kcal/mol
  C#CC(=S)ON.N   barrier 62.0 ± 2.1 kcal/mol, ΔE 0.9 ± 0.5 kcal/mol

* * *

C=C(C)C(F)(NN)SC
  C=C(C)/C(=[NH+]/[NH-])SC.F   barrier 29.9 ± 0.6 kcal/mol, ΔE 23.1 ± 0.6 kcal/mol
  C=S.CC(C)=C(F)NN   barrier 48.3 ± 0.6 kcal/mol, ΔE 29.7 ± 0.6 kcal/mol
  CSC(F)=C(C)C.N=N   barrier 56.8 ± 0.7 kcal/mol, ΔE 23.3 ± 0.6 kcal/mol
  CC1(C)CSC1(F)NN   barrier 96.3 ± 0.6 kcal/mol, ΔE -6.4 ± 0.6 kcal/mol

* * *

C=C(C(C)=O)[C@H]1C(=O)C[C@H]1C
  C=CCC(=O)/C=C(\C)C(C)=O   barrier 44.9 ± 0.5 kcal/mol, ΔE 1.5 ± 0.5 kcal/mol
  C/C=C/C(=O)/C=C(\C)C(C)=O   barrier 61.5 ± 0.5 kcal/mol, ΔE -3.5 ± 0.4 kcal/mol

* * *

C=C1COCCC=N1
  C1CC2CC(=N2)CO1   barrier 53.1 ± 0.6 kcal/mol, ΔE 27.6 ± 0.6 kcal/mol
  C=C(C)/N=C\CC=O   barrier 53.5 ± 0.6 kcal/mol, ΔE -2.4 ± 0.6 kcal/mol
  CC1=NC=CCOC1   barrier 62.5 ± 0.6 kcal/mol, ΔE -1.6 ± 0.6 kcal/mol
  C=C/C=N\C(=C)CO   barrier 66.3 ± 0.6 kcal/mol, ΔE 6.9 ± 0.6 kcal/mol
  C=C1COCC2CN12   barrier 68.7 ± 2.1 kcal/mol, ΔE 15.9 ± 0.6 kcal/mol
  C1CN=C2CC2OC1   barrier 70.2 ± 0.6 kcal/mol, ΔE 24.4 ± 0.6 kcal/mol

* * *

C1=NSCCN1.FC1(Br)C=CC1
  F[C@@]1(Br)C[C@@H](N2C=NCCS2)C1   barrier 45.1 ± 0.9 kcal/mol, ΔE -20.8 ± 0.8 kcal/mol
  F[C@@]1(Br)C[C@H](N2C=NCCS2)C1   barrier 45.7 ± 0.9 kcal/mol, ΔE -21.3 ± 0.8 kcal/mol
  F[C@@]1(Br)C[C@@H](N2C=NSCC2)C1   barrier 46.4 ± 0.8 kcal/mol, ΔE -26.1 ± 0.8 kcal/mol
  F[C@@]1(Br)C[C@H](N2C=NSCC2)C1   barrier 48.0 ± 0.8 kcal/mol, ΔE -25.3 ± 0.8 kcal/mol
  F[C@]1(Br)CC[C@H]1N1C=NSCC1   barrier 62.0 ± 0.8 kcal/mol, ΔE -27.0 ± 0.8 kcal/mol